Calculated reactions (gas phase, electronic energies; closed-shell steps only; machine-learned potential, ±0.6 kcal/mol)

reactant: C=C(/C=N/OC)[CH:1]([CH3:2])[OH:3]
product: C=C(/C=N/OC)[CH:1]=[CH2:2].[OH2:3]
bonds: broken C1–O3, C2–H4; formed O3–H4
barrier: 77 kcal/mol

reactant: C=[C:1](/C=[N:2]/OC)[CH:3](O)[CH3:4]
product: C=[C:1]=C[NH:2]OC.O[CH:3]=[CH2:4]
bonds: broken C1–C3, C4–H5; formed N2–H5
barrier: 78 kcal/mol

reactant: C=[C:1](/C=N/OC)[CH:2](C)[OH:3]
product: C=[CH:1]/C=N/OC.C[CH:2]=[O:3]
bonds: broken C1–C2, O3–H4; formed C1–H4
barrier: 93 kcal/mol


reactant: C#C/C(=C(\C)[CH:2](C)[SH:3])[NH2:1]
product: C#CC(/C(C)=[CH:2]\C)=[NH:1].[SH2:3]
bonds: broken N1–H4, C2–S3; formed S3–H4
barrier: 38 kcal/mol

reactant: C#C/C([NH2:1])=[C:2](\C)C(C)[SH:3]
product: C#CC(=[NH:1])[C@H:2](C)[C@@H](C)[SH:3]
bonds: broken N1–H4, S3–H5; formed C2–H5, S3–H4
barrier: 39 kcal/mol

reactant: CC(S)/C(=C(\N)C#[CH:1])[CH3:2]
product: CC(S)C(C(N)=C=[CH2:1])=[CH2:2]
bonds: broken C2–H3; formed C1–H3
barrier: 49 kcal/mol

reactant: C/[C:2](=C(/N)C#[CH:1])C(S)[CH3:3]
product: C[C@@:2]1(C(N)=C=[CH2:1])[C@H](S)[CH2:3]1
bonds: broken C3–H4; formed C1–H4, C2–C3
barrier: 82 kcal/mol

reactant: C#[C:1]/[C:2](=C(\C)C(C)S)[NH2:3]
product: C#[CH:1].CC(C(C)S)=[C:2]=[NH:3]
bonds: broken C1–C2, N3–H4; formed C1–H4
barrier: 97 kcal/mol